Computed reactions, easiest found (gas phase, no zero-point energy; products apart; machine-learned potential, ±0.3 kcal/mol)

**CCC1CCC=CO1**

| product | barrier (kcal/mol) | reaction energy (kcal/mol) | kind |
|---|---|---|---|
| C=CC=O.C=CCC | 54.9 | 31.1 | retro-[4+2] cycloaddition |
| C/C=C/CCCC=O | 56.1 | 7.1 |  |
| C/C=C/CC/C=C\O | 66.7 | 14.3 |  |
| CC/C=C/CCC=O | 71.6 | 7.3 |  |
| CC/C=C\CCC=O | 74.3 | 8.5 |  |
| CC/C=C/C/C=C\O | 77.0 | 15.1 |  |
| C=CCOC(=C)CC | 92.9 | 22.4 |  |
| C#CCCC(O)CC | 107.3 | 28.2 |  |